[1,3] hydrogen shift: 15 computed examples (gas phase, no zero-point energy; closed-shell steps only; ±0.03 eV)

barrier, reaction energy in eV
CCC(=O)/C(CC)=N\C → C/C=C(O)/C(CC)=N\C: 3.19, 0.39
O/N=C(/Br)COC(F)(F)F → O=NC(Br)COC(F)(F)F: 3.37, 0.64
C[C@H](C=O)[C@@H]1SCCC1=O → C/C(=C/O)C1SCCC1=O: 3.17, 0.38
O/N=C/Cc1ccc(F)cc1 → O=NCCc1ccc(F)cc1: 3.34, 0.69
O/N=C(\CBr)c1cccs1 → O=NC(CBr)c1cccs1: 3.52, 0.89
CS(=O)C/C(CN)=N/O → [CH2-][S+](O)C/C(CN)=N/O: 2.31, 1.27
CO/C(C)=N\O → C=C(NO)OC: 2.79, 0.58
C[Si](C)(C)C/C=N/O → C[Si](C)(C)CCN=O: 3.33, 0.73
CC(=O)/C(CC(N)=O)=N/O → CC(=O)/C(CC(=N)O)=N/O: 2.09, 0.57
CC(=O)N/C(CCO)=N/O → CC(=O)/N=C(\CCO)NO: 2.01, 0.22
COCC/C(C)=N/O → COC/C=C(\C)NO: 2.93, 0.69
CC(=O)C/C(CO)=N\O → C=C(O)C/C(CO)=N\O: 3.10, 0.52
CS/C(CO)=N\O → CS/C(=C\O)NO: 2.65, 0.39
COC/C(CN)=N/O → CO/C=C(\CN)NO: 2.91, 0.55
CCC(=O)/C(CC)=N\C → C/C=C(\NC)C(=O)CC: 2.91, -0.11